Calculated reactions (electronic energies, gas phase; relative to separate molecules; ±3 kJ/mol)

C=CSN.N#CN1NC(=O)S1

| product | barrier (kJ/mol) | kind |
|---|---|---|
| C=CSNC(=O)NN(S)C#N | 132 |  |
| N/C(=N\CC=S)N1NC(=O)S1 | 151 |  |
| C=CSNC1(O)NN(C#N)S1 | 178 | addition |
| N#CN1SC(=O)N1CCSN | 229 | addition |